Computed reactions and their energies (gas phase, no zero-point energy; reactants and products apart; from a machine-learned potential)

reaction, reaction energy (kcal/mol)
[BH3-][NH+](CC#N)C(C)=O>>BNCC#N.CC=O,-7.0 ± 0.6
[BH3-][NH+](CC#N)C(C)=O>>BN(CC#N)C(C)=O.[H][H],-5.6 ± 0.6
[BH3-][NH+](CC#N)C(C)=O>>[BH3-][N+]1=C(C)OC(=N)C1,-7.0 ± 0.6
[BH3-][NH+](CC#N)C(C)=O>>[BH3-][NH+]1CC(=N)OC1=C,13.6 ± 0.6
[BH3-][NH+](CC#N)C(C)=O>>[BH3-][NH+]1CC(=N)CC1=O,-1.4 ± 0.6
C=C(N)/C=C/S.FCC#CN=S>>N[C@@]1(/C=C/S)C[C@]1(C#[N+][S-])CF,-48.5 ± 2.2
C=C(N)/C=C/S.FCC#CN=S>>C=C(N)[C@@H]1C(CF)=C=NS[C@H]1S,-41.9 ± 2.2
C=C(N)/C=C/S.FCC#CN=S>>N/C(=C/C=S)CSN=C=CCF,-58.5 ± 2.2